Computed reactions, easiest found (gas phase, no zero-point energy; products apart; ±2 kJ/mol)

Reactant: BC1=COCC1(N)O
Product: [NH2+]=C1COC=C1[BH2-]O
Reaction energy: -46 kJ/mol
Barrier: 101 kJ/mol

Reactant: BC1=COCC1(N)O
Product: BC1=COCC1=O.N
Reaction energy: 16 kJ/mol
Barrier: 174 kJ/mol

Reactant: BC1=COCC1(N)O
Product: B/C(C=O)=C(\O)CN
Reaction energy: 1 kJ/mol
Barrier: 190 kJ/mol

Reactant: BC1=COCC1(N)O
Product: Bc1cocc1N.O
Reaction energy: 17 kJ/mol
Barrier: 208 kJ/mol

Reactant: BC1=COCC1(N)O
Product: B/C(=C/OC)C(N)=O
Reaction energy: -20 kJ/mol
Barrier: 259 kJ/mol

Reactant: BC1=COCC1(N)O
Product: Bc1cocc1O.N
Reaction energy: 31 kJ/mol
Barrier: 271 kJ/mol